Substituent effects on [R]C(O)(CCC#N)OC (loss of methanol), calculated (gas phase, electronic energies; products apart; lowest routes found; machine-learned potential, ±0.03 eV)

R = cyanomethyl: COC(O)(CC#N)CCC#N → CO.N#CCCC(=O)CC#N

R,barrier relative to R = H / eV,reaction energy / eV
dimethylamino,-0.64,-0.12
cyanomethyl,-0.16,0.56
H,0.00,0.68
propargyl,0.05,0.60
chloromethyl,0.06,0.66
(R = H: 2.04 eV)